Easiest reactions found, calculated (gas phase, electronic energies; reactants and products apart; closed-shell steps only; machine-learned potential)

From CC(C)(S)CO

| product | barrier (kcal/mol) | reaction energy (kcal/mol) |
|---|---|---|
| CC1(C)CS1.O | 58 ± 1 | 7 ± 1 |
| C=C(C)CO.S | 62 ± 1 | 22 ± 1 |
| CC(C)=CO.S | 68 ± 1 | 18 ± 1 |
| CC(C)(O)CS | 69 ± 1 | -5 ± 1 |
| CC(C)C=O.S | 70 ± 1 | 11 ± 1 |
| CC(C)=S.CO | 82 ± 1 | 22 ± 1 |
| C.CC(=S)CO | 89 ± 2 | 15 ± 1 |
| CC(C)(S)C=O.[H][H] | 90 ± 1 | 24 ± 1 |
| C=O.CC(C)S | 92 ± 1 | 21 ± 1 |


From CNC(/C=C/N)OS

| product | barrier (kcal/mol) | reaction energy (kcal/mol) |
|---|---|---|
| C/N=C/C=C/N.OS | 33 ± 1 | 10 ± 1 |
| CN[C@@H]1C[C@@H](N)SO1 | 39 ± 1 | -15 ± 1 |
| C=N.NC/C=C\OS | 67 ± 1 | 29 ± 1 |
| CN.N=C/C=C\OS | 70 ± 1 | 22 ± 1 |


From N=C=C1NN1.O=C1OC12CP2

| product | barrier (kcal/mol) | reaction energy (kcal/mol) |
|---|---|---|
| N=C=C1NN1[C@@]1(O)O[C@]12CP2 | 32 ± 1 | -13 ± 1 |


From CCC(CF)(CCl)C(C)C

| product | barrier (kcal/mol) | reaction energy (kcal/mol) |
|---|---|---|
| CCC(Cl)(CCF)C(C)C | 67 ± 1 | -4 ± 1 |
| CC/C(=C/F)CCl.CCC | 85 ± 2 | 20 ± 1 |
| CC/C(=C/Cl)C(C)C.CF | 95 ± 2 | 22 ± 1 |
| C=CC.CCC(CF)CCl | 111 ± 1 | 21 ± 1 |


From CC1CCP(C)CC1

| product | barrier (kcal/mol) | reaction energy (kcal/mol) |
|---|---|---|
| C.CP1CC=CCC1 | 98 ± 2 | 21 ± 1 |


From CC(C(O)O)N(O)C=N

| product | barrier (kcal/mol) | reaction energy (kcal/mol) |
|---|---|---|
| C[C@@H]1[C@@H](O)O[C@H](N)N1O | 37 ± 1 | -5 ± 1 |
| CC(C=O)N(O)C=N.O | 45 ± 1 | 14 ± 1 |
| C/C(=N/C=N)C(O)O.O | 69 ± 1 | -22 ± 1 |
| CC(N=C=N)C(O)O.O | 77 ± 1 | -25 ± 1 |
| C=CC(O)O.N=CNO | 78 ± 1 | 26 ± 1 |